Calculated reactions, lowest barriers found (gas phase, electronic energies; reactants and products apart; machine-learned potential)

reaction, reaction energy, barrier (kcal/mol)
C=C(C)N(C)C#CO>>CC1=[N+](C)[C-]=C(O)C1,-7.1 ± 0.6,28.8 ± 0.6
C=C(C)N(C)C#CO>>C=C1CC(O)[C]N1C,-16.3 ± 0.6,47.3 ± 0.6
C=C(C)N(C)C#CO>>C=C(C)[N+](C)=C=C[O-],-5.2 ± 0.6,52.8 ± 0.6
C=C(C)N(C)C#CO>>CN1[C@]2(C)C[C@]12[C]O,43.2 ± 0.6,58.1 ± 0.6
C=CN(CCC)OCC>>C/C=N\CCC.CC=O,-26.9 ± 0.6,37.9 ± 0.7
C=CN(CCC)OCC>>C=C/N=C\CC.CCO,-16.3 ± 0.6,63.0 ± 0.6
COOC1CO1.NSC(O)=C=O>>COO[C@@H]1COC(=O)[C@@]1(O)SN,-68.7 ± 0.8,24.6 ± 2.2
C=CC/C(O)=C(\C)O>>C=C(O)[C@@]1(O)C[C@H]1C,8.5 ± 0.3,44.7 ± 0.3
C=CC/C(O)=C(\C)O>>CC(=O)[C@@]1(O)C[C@@H]1C,-5.6 ± 0.3,51.1 ± 0.3
C=CC/C(O)=C(\C)O>>C#C.C=C(O)C(C)O,42.7 ± 0.3,74.2 ± 0.3
CC(/C=N/F)P(O)COO>>C=O.CC(/C=N/F)P=O.O,-28.1 ± 0.7,24.0 ± 2.1
CC(/C=N/F)P(O)COO>>CC(C#N)P(O)COO.F,-42.0 ± 0.7,47.8 ± 0.7
CC(/C=N/F)P(O)COO>>C/C(=C/NF)P(O)COO,12.4 ± 0.7,64.0 ± 0.7
C#CC(N)(OC)ON=C=C>>C=C(C=C=C(N)OC)N=O,-10.7 ± 0.7,28.8 ± 0.7
C#CC(N)(OC)ON=C=C>>C#CC(=N)OC.C=C=NO,6.2 ± 0.7,40.8 ± 0.7
C#CC(N)(OC)ON=C=C>>C#CC(=N)OC.C=CN=O,4.8 ± 0.7,44.3 ± 0.7
C#CC(N)(OC)ON=C=C>>C=C=NOC(N)=C=C.C=O,16.4 ± 0.7,50.0 ± 0.7
C#CC(N)(OC)ON=C=C>>C#CC(=N)ON=C=C.CO,12.2 ± 0.7,54.9 ± 0.7
C[C@@H]1CC[C@@](N)([C@H](N)Cl)O1>>C[C@@H]1CC[C@@](N)(C=N)O1.Cl,20.0 ± 0.7,33.7 ± 0.7
C[C@@H]1CC[C@@](N)([C@H](N)Cl)O1>>C[C@@H](O)CCC(=N)[C@H](N)Cl,13.1 ± 0.7,58.6 ± 0.7
Cc1[nH][nH]ooc1O.O=c1socc1F>>C[C@@]1([C@@]2(F)COSC2=O)NNOOC1=O,-39.9 ± 1.1,23.0 ± 1.1
Cc1[nH][nH]ooc1O.O=c1socc1F>>C[C@@]1([C@H]2OSC(=O)[C@@H]2F)NNOOC1=O,-39.4 ± 1.1,24.1 ± 1.1
Cc1[nH][nH]ooc1O.O=c1socc1F>>C=C1NNOO[C@@]1(O)[C@@H]1OSC(=O)[C@H]1F,-19.2 ± 1.1,29.2 ± 1.1
Cc1[nH][nH]ooc1O.O=c1socc1F>>Cc1[nH][nH]ooc1OC1(O)SOC=C1F,7.0 ± 1.1,33.3 ± 1.1